Easiest reactions found, calculated (gas phase, no zero-point energy; reactants and products apart; ±0.2 kcal/mol)

**C=O.O**

| product | barrier (kcal/mol) | reaction energy (kcal/mol) |
|---|---|---|
| OCO | 35.6 | -14.0 |
| O=CO.[H][H] | 66.9 | -3.8 |